Calculated reaction path (gas phase, electronic energies; ±0.6 kcal/mol)

C=C(C)[C@@H]1C[C@@H]1C(=C)F → CC1=CCC=C(F)CC1 ([3,3] sigmatropic shift)

Start (Å)
C -1.007 -1.758 0.027
C -0.653 -0.749 -0.771
C -1.644 -0.017 -1.627
C 0.742 -0.250 -0.874
C 1.775 -0.501 0.178
C 1.224 0.885 0.025
C 0.324 1.446 1.040
C 0.144 1.089 2.303
F -0.409 2.472 0.542
H -2.039 -2.077 0.090
H -0.285 -2.288 0.630
H -1.383 -0.112 -2.683
H -2.651 -0.403 -1.488
H -1.638 1.047 -1.389
H 1.108 -0.170 -1.890
H 1.469 -1.057 1.052
H 2.793 -0.671 -0.135
H 1.852 1.622 -0.457
H -0.584 1.592 2.918
H 0.732 0.290 2.723

Saddle point (Å), 21.8 kcal/mol above the start
C -0.955 -1.118 0.547
C -0.576 -0.690 -0.714
C -1.617 -0.200 -1.687
C 0.764 -0.427 -1.000
C 1.855 -0.417 0.013
C 1.456 1.010 0.191
C 0.458 1.393 1.068
C -0.218 0.570 1.940
F -0.077 2.622 0.842
H -2.006 -1.226 0.779
H -0.287 -1.727 1.132
H -1.278 -0.323 -2.715
H -2.555 -0.740 -1.572
H -1.815 0.862 -1.530
H 1.031 -0.096 -1.995
H 1.700 -1.051 0.879
H 2.851 -0.554 -0.388
H 1.891 1.754 -0.458
H -1.081 0.965 2.454
H 0.327 -0.215 2.432

Product (Å), -23.5 kcal/mol from the start
C -0.757 -0.592 0.827
C -0.576 -0.656 -0.666
C -1.800 -0.895 -1.495
C 0.632 -0.460 -1.201
C 1.862 -0.188 -0.374
C 1.776 1.029 0.516
C 0.711 1.432 1.197
C -0.643 0.834 1.363
F 0.815 2.587 1.907
H -1.733 -0.992 1.100
H -0.008 -1.213 1.324
H -1.570 -0.879 -2.559
H -2.248 -1.859 -1.251
H -2.557 -0.134 -1.295
H 0.745 -0.483 -2.278
H 2.102 -1.069 0.231
H 2.711 -0.051 -1.041
H 2.659 1.647 0.603
H -1.379 1.483 0.878
H -0.873 0.851 2.430

Changing bonds at start, saddle and product (Å; atoms numbered as listed): C4–C6 1.53, 1.99, 2.54; C1–C8 3.82, 2.31, 1.53


CCC[C@H](C)[Si@H](C)S → CCCCC.C[SiH]=S

Start (Å)
C 2.535 2.209 1.007
C 1.150 1.595 1.156
C 0.854 0.580 0.058
C -0.568 0.009 0.085
C -0.853 -0.787 1.361
Si -0.919 -0.989 -1.461
C -2.649 -1.672 -1.490
S 0.352 -2.710 -1.600
H 2.630 2.725 0.051
H 2.741 2.929 1.799
H 3.305 1.440 1.047
H 0.390 2.381 1.126
H 1.068 1.119 2.134
H 1.571 -0.245 0.135
H 1.038 1.059 -0.911
H -1.269 0.855 0.035
H -0.143 -1.609 1.464
H -1.856 -1.215 1.353
H -0.775 -0.160 2.248
H -0.682 -0.118 -2.635
H -2.849 -2.178 -2.434
H -3.379 -0.870 -1.371
H -2.801 -2.388 -0.683
H 1.492 -2.012 -1.699

Saddle point (Å), 52.0 kcal/mol above the start
C 2.581 2.240 0.849
C 1.261 1.505 1.038
C 1.046 0.447 -0.037
C -0.297 -0.278 0.060
C -0.521 -1.052 1.356
Si -1.097 -1.064 -1.719
C -2.864 -1.410 -1.291
S 0.219 -2.591 -1.988
H 2.608 2.749 -0.115
H 2.738 2.983 1.628
H 3.418 1.542 0.877
H 0.432 2.218 1.016
H 1.244 1.038 2.024
H 1.853 -0.290 0.013
H 1.123 0.915 -1.023
H -1.098 0.466 -0.056
H 0.268 -1.791 1.500
H -1.472 -1.581 1.343
H -0.521 -0.384 2.217
H -0.986 0.158 -2.541
H -3.359 -1.787 -2.188
H -3.394 -0.519 -0.957
H -2.934 -2.186 -0.530
H 0.130 -1.381 -0.700

Product (Å), +21.7 kcal/mol from the start
C 2.427 2.624 0.960
C 1.166 1.778 1.054
C 1.310 0.452 0.319
C 0.033 -0.384 0.291
C -0.443 -0.830 1.667
Si -1.371 -1.643 -2.645
C -2.867 -1.940 -1.600
S -0.144 -2.982 -3.325
H 2.668 2.850 -0.080
H 2.319 3.568 1.492
H 3.279 2.095 1.388
H 0.318 2.328 0.639
H 0.933 1.594 2.105
H 2.109 -0.133 0.783
H 1.628 0.648 -0.709
H -0.756 0.197 -0.200
H 0.340 -1.390 2.179
H -1.317 -1.476 1.593
H -0.712 0.020 2.293
H -1.237 -0.203 -2.941
H -3.750 -1.535 -2.097
H -2.762 -1.421 -0.646
H -3.008 -3.002 -1.418
H 0.215 -1.270 -0.325

Changing bonds at start, saddle and product (Å; atoms numbered as listed): C4–Si6 1.87, 2.10, 3.49; S8–H24 1.34, 1.77, 3.47; C4–H24 3.39, 1.41, 1.09


C/N=C1\O[SiH2]C(C)N1S → C/N=C1\O[SiH2]C(C)[NH+]1[S-] ([1,2] hydrogen shift)

Start (Å)
C -1.051 -0.592 -3.057
N -0.149 -0.978 -1.983
C -0.143 -0.256 -0.954
O -0.964 0.820 -0.750
Si -0.877 1.421 0.800
C 0.241 0.053 1.434
C 1.387 0.502 2.326
N 0.724 -0.458 0.134
S 1.741 -1.807 0.107
H -1.029 0.481 -3.254
H -2.079 -0.865 -2.815
H -0.763 -1.123 -3.960
H -0.241 2.749 0.824
H -2.221 1.488 1.390
H -0.338 -0.728 1.943
H 1.000 0.875 3.274
H 1.959 1.297 1.849
H 2.059 -0.328 2.537
H 0.805 -2.774 0.073

Saddle point (Å), 46.0 kcal/mol above the start
C -0.322 -0.074 -3.078
N 0.181 -0.788 -1.915
C -0.237 -0.413 -0.796
O -1.103 0.623 -0.569
Si -1.328 0.952 1.053
C 0.094 -0.149 1.602
C 1.421 0.586 1.741
N 0.102 -1.054 0.431
S 1.382 -2.391 0.419
H -0.095 0.991 -3.019
H -1.404 -0.179 -3.168
H 0.145 -0.485 -3.966
H -1.142 2.388 1.300
H -2.659 0.507 1.495
H -0.104 -0.758 2.482
H 1.414 1.213 2.631
H 1.611 1.224 0.875
H 2.237 -0.131 1.821
H -0.133 -2.287 0.575

Product (Å), +26.6 kcal/mol from the start
C -0.197 0.003 -3.031
N 0.241 -0.776 -1.882
C -0.253 -0.483 -0.781
O -1.180 0.481 -0.521
Si -1.348 0.869 1.100
C 0.095 -0.222 1.612
C 1.402 0.553 1.620
N 0.089 -1.225 0.464
S 1.493 -2.366 0.438
H 0.061 1.055 -2.906
H -1.276 -0.065 -3.163
H 0.297 -0.380 -3.917
H -1.140 2.308 1.300
H -2.675 0.449 1.574
H -0.013 -0.811 2.518
H 1.400 1.248 2.459
H 1.531 1.130 0.702
H 2.237 -0.137 1.710
H -0.699 -1.852 0.626

Changing bonds at start, saddle and product (Å; atoms numbered as listed): S9–H19 1.35, 1.53, 2.26; N8–H19 2.32, 1.26, 1.02